Isomers by computed energy, kJ/mol (electronic energies, gas phase; best shapes found; ±2 kJ/mol)

| isomer | energy |
|---|---|
| N/C(=N\CCl)C(=O)F | 0 |
| NO/C(F)=C\N=C\Cl | 303 |
| C=N/C(Cl)=C(\F)ON | 320 |
| NOC(F)=C=NCCl | 391 |